FCC1C=CCC1 with 4 partners: lowest computed barriers found (gas phase, electronic energies; relative to separate molecules; closed-shell steps only; from a machine-learned potential)

barrier and reaction energy in kcal/mol
methylborane → CB[C@H]1CCC[C@H]1CF   -7.2 ± 0.6   -31.7 ± 0.6
vinyl alcohol → O=CC[C@H]1CC[C@@H](CF)C1   30.0 ± 0.7   -30.6 ± 0.7
hydrazine → NN[C@H]1CC[C@H](CF)C1   55.3 ± 0.6   -19.2 ± 0.6
trimethylphosphine → C[C@H]1CC[C@H](CF)[C@H]1P(C)C   65.0 ± 2.2   -20.6 ± 0.8